Computed reactant, transition state and product (gas phase, no zero-point energy; machine-learned potential, ±0.5 kcal/mol)

NN1CCC1(S)S → N[NH+]1CCC1([S-])S ([1,3] hydrogen shift)

Reactant (Å):
N 0.29 0.05 -1.93
N 0.21 0.54 -0.62
C -1.12 0.91 -0.12
C -0.66 0.48 1.28
C 0.43 -0.33 0.55
S 2.13 -0.40 1.15
S -0.16 -2.06 0.40
H -0.04 -0.91 -1.96
H 1.26 0.08 -2.22
H -1.38 1.95 -0.29
H -1.91 0.25 -0.51
H -1.35 -0.08 1.90
H -0.22 1.30 1.85
H 2.35 0.91 0.98
H 0.90 -2.51 -0.29

Transition state (Å), 26.7 kcal/mol above it:
N 0.29 0.06 -1.88
N 0.33 0.50 -0.55
C -0.91 1.09 -0.00
C -0.69 0.36 1.33
C 0.45 -0.47 0.67
S 2.15 -0.12 1.11
S -0.04 -2.16 0.38
H -0.24 -0.81 -1.90
H 1.24 -0.17 -2.14
H -0.91 2.17 -0.01
H -1.77 0.71 -0.56
H -1.54 -0.23 1.68
H -0.31 0.98 2.13
H 1.52 0.85 -0.07
H 1.16 -2.58 -0.03

Product (Å), at 12.3 kcal/mol:
N 0.38 0.12 -1.92
N 0.35 0.53 -0.57
C -0.96 0.97 -0.00
C -0.60 0.39 1.37
C 0.55 -0.47 0.76
S 2.17 -0.39 1.32
S -0.12 -2.08 0.29
H -0.11 -0.77 -1.92
H 1.35 -0.09 -2.11
H -1.14 2.03 -0.10
H -1.74 0.40 -0.51
H -1.39 -0.17 1.87
H -0.18 1.12 2.05
H 1.09 1.21 -0.40
H 1.08 -2.62 0.04

Changing bonds at start, saddle and product (Å; atoms numbered as listed): S6–H14 1.34, 1.65, 2.58; N2–H14 2.70, 1.33, 1.02